Computed reactions and their energies (gas phase, electronic energies; reactants and products apart; closed-shell steps only; machine-learned potential, ±0.03 eV)

{"reactant": "C=C=C(C)C(C)(Cl)C(C)=O", "reactions_ev": [{"product": "C=C=C(C)C(C)(Cl)C(=C)O", "reaction_energy": 0.5, "type": "[1,3] hydrogen shift"}]}

* * *

{"reactant": "CSC(C)(N)C(O)=C(C)C", "reactions_ev": [{"product": "C=C(N)C(O)=C(C)C.CS", "reaction_energy": 0.8, "type": "loss of methanethiol"}, {"product": "C=C(SC)C(O)=C(C)C.N", "reaction_energy": 0.59, "type": "loss of ammonia"}]}

* * *

{"reactant": "C=C(F)C(=C)OC(N)N", "reactions_ev": [{"product": "C=C(F)C(C)=O.N=CN", "reaction_energy": -0.08}, {"product": "C=C1O[C@@H](N)N[C@@]1(C)F", "reaction_energy": -0.95}, {"product": "C=C1O[C@@H](N)N[C@]1(C)F", "reaction_energy": -0.83}, {"product": "C=C(O)C(=C)F.N=CN", "reaction_energy": 0.34}, {"product": "C=C=C(C)F.NC(N)=O", "reaction_energy": -0.06}, {"product": "C/C(F)=C1/CNC(N)O1", "reaction_energy": -0.43}]}

* * *

{"reactant": "CNC(C)SP.O=C(Cl)CF", "reactions_ev": [{"product": "CNC(C)S[PH2](Cl)C(=O)CF", "reaction_energy": 0.13}, {"product": "C[C@@H](SP)N(C)[C@@](O)(Cl)CF", "reaction_energy": -0.31, "type": "addition"}, {"product": "C[C@@H](SP)N(C)[C@](O)(Cl)CF", "reaction_energy": -0.27, "type": "addition"}, {"product": "CNC(C)SPCl.O=CCF", "reaction_energy": -0.43}, {"product": "CN[C@@H](C)SP[C@@](O)(Cl)CF", "reaction_energy": -0.57, "type": "addition"}, {"product": "CNC(CC(=O)CF)SP.Cl", "reaction_energy": 0.06}]}